[1,5] hydrogen shift, calculated (gas phase, electronic energies; closed-shell steps only; machine-learned potential, ±3 kJ/mol)

reaction energy in kJ/mol
C=CC1=C(Cl)CCS1>>C/C=C1/SCC=C1Cl  8
CCC1=N/C(=C(/C)F)OC=C1>>C=C(F)C1=NC(CC)C=CO1  3
C=COC1C(=S)/C1=C\O>>C=COC1C(S)=C1C=O  -12
NC(=O)/N=N\CO>>N/C(O)=N/N=C/O  -73
C[C@]1(O)NC(=N)C[C@H]1S>>C[C@]1(O)NC(=[NH2+])C[C@H]1[S-]  56
Cc1cc(C(N)N)c[nH]1>>CC1=NCC(C(N)N)=C1  48